[1,5] hydrogen shift, calculated (gas phase, electronic energies; closed-shell steps only; from a machine-learned potential)

(reaction energy, barrier; kcal/mol)
CCc1[nH]nc(C)c1C=O>>CCc1n[nH]c(C)c1C=O  0.5 ± 0.7  53.4 ± 0.7
CCC(=S)/C(C=S)=N/O>>CC/C(S)=C(/C=S)N=O  8.6 ± 0.6  64.5 ± 0.7
C=C(C(N)=C=N)C(C)N>>C/C(=C(/N)C#N)C(C)N  -33.3 ± 0.7  33.6 ± 0.6
C=C=CCNC(C)C>>C#C[CH-]C[NH2+]C(C)C  49.7 ± 0.6  53.6 ± 0.6
CS(=O)NC(=S)NCCl>>C[S+](O)N/C([S-])=N/CCl  26.8 ± 0.6  28.3 ± 0.6
C=C1CCC=C1/C=C(/C)O>>C=C1CCC/C1=C\C(C)=O  -5.3 ± 0.4  26.0 ± 0.4
FC1C=CC=CC=C1>>FC1=CC=CCC=C1  -1.4 ± 0.6  37.4 ± 0.6
CS(=O)NC(=S)Nc1cccs1>>C[S+](O)N/C([S-])=N\c1cccs1  38.3 ± 0.8  47.2 ± 0.8
COC(C)=C=C=C=N>>C=C(C#CC=N)OC  -11.0 ± 0.6  55.4 ± 0.6
C=C(C)NC(N)=S>>CC(C)=[NH+]C(=N)[S-]  20.0 ± 0.5  35.6 ± 0.5
CS(=O)NC(N)=S>>C[S+](O)NC(=N)[S-]  28.9 ± 0.5  43.7 ± 0.5
CC1(O)N=CCc2occc21>>CC1(O)N=CC=C2OCC=C21  7.7 ± 0.8  87.7 ± 0.8
CC1=C(Cl)CC=C1>>CC1=CCC=C1Cl  0.0 ± 0.5  31.6 ± 0.5
CCC1C=CC(C=O)=C1>>CCC1=CC(C=O)=CC1  -2.9 ± 0.4  27.5 ± 0.4
O=C1N=C2C=CC2=C1[SiH3]>>O=C1N=C2CC=C2C1=[SiH2]  10.8 ± 0.6  82.5 ± 0.6